Isomers, calculated energies in kcal/mol (electronic energies, gas phase; best shapes found; ±0.6 kcal/mol)

OCC1CCCC1=S  0.0
OC/C=C1/CCCS1  2.4
C=CC/C(S)=C/CO  23.3
C[C@H]1C[C@]1(S)/C=C/O  25.9
C=CC[C@H](S)[C@H]1CO1  35.9

C=C(C)C1=C(F)C(F)=NC1  0.0
C=C(C)c1c[nH]c(F)c1F  0.8
C=C(C)C1=C(F)C(F)N=C1  9.2

FC1CCC(=S)C1  0.0
FCC1CCC1=S  22.8
F/C=C\CCC=S  24.2
FCC1=C(S)CC1  28.2
FCC1CC=C1S  28.9

O=C1CCCCCN1  0.0
C/C=C/CCC(N)=O  10.6
CC/C=C\CC(N)=O  11.6
NC(=O)CCC1CC1  18.1
N=C(O)CCC1CC1  29.4
N/C(O)=C/CC1CC1  42.6

C/C=N/C#CCCO  0.0
CCNC1=C=CCO1  5.7
CCN=C=C=CCO  9.1

C=C(C)CCCc1ccccc1  0.0
CC1=C[C@H]2C=CC=C[C@@H]2CCC1  18.7
C=C1CCC[C@H]2C=CC=C[C@@H]2C1  20.8
C[C@]12CCCC3=C[C@H]1C=C[C@@H]3C2  36.8